Isomers, calculated energies in kcal/mol (gas phase, electronic energies; best shapes found; ±0.6 kcal/mol)

C=C(C)[SiH](C)/C(C)=C\C#N  0
C#C/N=C(\C)[SiH](C)C(=C)C  42
CC1=[N+]2[C-]=CC[C@@]2(C)[Si@@H]1C  61

N[C@@H]1ON=C[C@@]12/C(=C/Cl)[C@H]2F  0
N[C@@H]1ONC=C1[C@H](F)C#CCl  10
N[C@@H]1[OH+][N-]C=C1[C@H](F)C#CCl  46

Cc1nsc(F)c1C  0
C=C1NSC(F)=C1C  27
CC1=NC1(C)C(F)=S  38
C=C=NS/C(F)=C/C  51

NC1=C(C=O)B1  0
BC(=N)C=C=O  12
BC(N)=C=C=O  13
NC1=C=C(O)B1  36

C=NP1CCN(C)C1=C  0
C=NP1[C@@H](C)[C@@]1(C)N=C  14
C=CP(N=C)/C(C)=N/C  15
C=CP(N=C)C(=C)NC  16

CC1CCC=NC1=O  0
CC1C=NC(=O)CC1  1
C[C@@H]1CC[C@H]1N=C=O  9
C=CCC/C=N/C=O  25

CN(C)C(O)CCCl  0
CN(C)OCCCCl  36
C[N+](C)([O-])CCCCl  47

C[C@@]1(N[C@@H](O)F)CN1  0
C[C@]1(N)CON[C@H]1F  19
C/N=C(/C)C(F)NO  31
C[C@@]1([C@H](F)NO)CN1  37
C[C@@]1([C@H](F)NO)[CH-][NH2+]1  85

CC(=O)C1=C(C)CCCC1  0
C=C(O)C1=C(C)CCCC1  11
C=C1CCCC[C@@]12O[C@@H]2C  25
C[C@@H]1CCCC[C@@]12CC2=O  25

C/N=C(/CS)CCS  0
C/C(CCS)=[N+](\C)[S-]  7
CN(S)C1(C)CCS1  9
C=C(CCS)N(C)S  12
C=C([CH-]CS)[NH+](C)S  72